Calculated reaction energies (gas phase, no zero-point energy; reactants and products apart; closed-shell steps only)

reaction, reaction energy (kJ/mol)
CC[C@@]1(OC=O)C[Si@@H]1N -> C=C(CC)[SiH](N)OC=O | -211 ± 3
CC[C@@]1(OC=O)C[Si@@H]1N -> CC[C@@H]1C[Si@]1(N)OC=O | -156 ± 3
CC[C@@]1(OC=O)C[Si@@H]1N -> CCC1=C[SiH]1N.O=CO | +61 ± 3
CC[C@@]1(OC=O)C[Si@@H]1N -> CCC(=O)[SiH](N)CC=O | -72 ± 3
CC[C@@]1(OC=O)C[Si@@H]1N -> CC[C@@]1(O)C[Si@@H]1NC=O | +6 ± 3
CN(S)CC(C)(C)O -> C/N=C/C(C)(C)O.S | -1 ± 2
CN(S)CC(C)(C)O -> CC(C)=CN(C)S.O | +53 ± 2
CN(S)CC(C)(C)O -> C=C(C)CN(C)S.O | +58 ± 2
CN(S)CC(C)(C)O -> C.CC(=O)CN(C)S | +32 ± 2
N=NC(=S)C#CBr -> N#N.S=C=C=CBr | -267 ± 2
N=NC(=S)C#CBr -> BrC#CC12NN1S2 | +133 ± 2
CCC#CC(CN)OC -> C=O.CCC=C=CCN | +52 ± 3
CCC#CC(CN)OC -> C=N.CCC=C=COC | +103 ± 3
CCC#CC(CN)OC -> CCC(=C=CCN)OC | -3 ± 3
CCC#CC(CN)OC -> CCC#C/C=C/N.CO | +40 ± 3
CCC#CC(CN)OC -> CC/C=C1/NCC1OC | -16 ± 3
C=COC(C)(CC)OC(=C)O -> C=COC(=C)CC.CC(=O)O | -39 ± 2
C=COC(C)(CC)OC(=C)O -> C=COC(C)(CC)OC(C)=O | -110 ± 2
C=COC(C)(CC)OC(=C)O -> C=C=O.C=COC(C)(O)CC | +34 ± 2
C=COC(C)(CC)OC(=C)O -> C=C(O)O/C(C)=C\C.CC=O | +40 ± 2
C=C(N)C(S)Cl -> C[C@@]1(N)S[C@@H]1Cl | -12 ± 2
C=C(N)C(S)Cl -> C[C@@]1(N)S[C@H]1Cl | -10 ± 2
C=C(N)C(S)Cl -> C=C(N)[CH-][SH+]Cl | +109 ± 2
C=C(N)C(S)Cl -> C=C(N)C=S.Cl | +38 ± 2
C=C(N)C(S)Cl -> N/C(=C\S)CCl | -20 ± 2
C=C(N)C(S)Cl -> N/C(=C\Cl)CS | -18 ± 2
C=C(N)C(S)Cl -> N[C@@]1(S)C[C@H]1Cl | +49 ± 2
CC/C(=C/O)C(=N)N -> CCC(C=O)=C(N)N | -14 ± 2
CC/C(=C/O)C(=N)N -> CC/C(C#N)=C/O.N | +59 ± 2
CC/C(=C/O)C(=N)N -> CCC(C=O)C(=N)N | +14 ± 2
CC/C(=C/O)C(=N)N -> CC[C@@H]1C(=N)N[C@H]1O | +57 ± 2
CNC=C(O)O.FC1CNCO1 -> C=NCC=O.CNCC(=O)O.F | -2 ± 4